Computed activation energies (gas phase, no zero-point energy; closed-shell steps only; machine-learned potential)

product, barrier (kcal/mol)

Start: C#C[Si]12ON1N=C2Cl
C#C[Si](=O)C1(Cl)N=N1	3.8 ± 2.1

* * *

Start: CCC1CC12C=CC(=[NH2+])C=C2
CCC1C[C+]2C=CC1(N)C=C2	79.3 ± 0.8
CC[C@@H]1C[C@]12C=CC(=N)C[CH+]2	86.8 ± 0.8  ([1,3] hydrogen shift)

* * *

Start: CSC(C)C(=N)NS
CSC(C)/C(N)=N\S	44.8 ± 0.6  ([1,3] hydrogen shift)
CS/C(C)=C(/N)NS	62.6 ± 0.6  ([1,3] hydrogen shift)
CCSC.N=C=[NH+][S-]	82.8 ± 0.6
CCSC.N=C=NS	95.3 ± 0.6
CCSC.N#CNS	104.8 ± 0.6

* * *

Start: C[C@@H](S)C#C[BH2-][OH+][C@]1(C)N=CS1
C#N.CC(=S)[OH+][BH2-]C#CC(C)S	51.5 ± 0.9  (retro-[2+2] cycloaddition)

* * *

Start: CCC1(C(=O)SC)CN1
C=[NH+]/C(CC)=C(/[O-])SC	42.4 ± 0.7  (ring opening)
C=[NH+]/C(CC)=C(\[O-])SC	46.2 ± 0.6  (ring opening)
C=S.CCC1(C=O)CN1	122.2 ± 0.6

* * *

Start: CCC1(C)OC[SiH2]S1
C=C(CC)OC[SiH2]S	46.8 ± 0.6
CC/C(C)=[O+]\[SiH](C)[S-]	57.1 ± 0.6
C=C(CC)S[SiH2]CO	67.3 ± 0.6
C/C=C(\C)S[SiH2]CO	69.6 ± 0.6
CC1(C)CS[SiH2]CO1	70.3 ± 0.6
C[C@@H]1OC[SiH2]S[C@H]1C	73.0 ± 0.6
CC1(S)CC[SiH2]CO1	73.8 ± 0.6

* * *

Start: CC(C)=C/C(O)=N/C=O
CC(C)=CC(=O)/N=C\O	2.8 ± 0.6  ([1,5] hydrogen shift)
CC1(C)C=C(O)N1C=O	46.9 ± 0.6  (ring closure (ring of 4))
CC(C)=C=C(O)NC=O	69.3 ± 0.6  ([1,3] hydrogen shift)

* * *

Start: NCC1([SiH3])NCC1=S
[SiH3][C@@]12CN[C@]1([S-])C[NH2+]2	49.4 ± 0.6
NCC1([SiH3])NC[C]S1	49.6 ± 2.1  ([1,2] shift of a group)
C=C=S.N=C([SiH3])CN	49.7 ± 2.1  (retro-[2+2] cycloaddition)
NCC1([SiH3])[C]SCN1	51.4 ± 2.1  ([1,2] shift of a group)
NCC1([SiH2-])[NH2+]CC1=S	52.2 ± 0.6  ([1,3] hydrogen shift)
N/C=C(/[SiH3])NCC=S	53.5 ± 0.6
NC[C@@]1([SiH3])N2C[C@@]21S	57.0 ± 0.6